Easiest reactions found, calculated (gas phase, no zero-point energy; reactants and products apart; closed-shell steps only; from a machine-learned potential)

From C#CC1=CCCC=C1C(=N)S

| product | barrier (kJ/mol) | reaction energy (kJ/mol) |
|---|---|---|
| C#CC1=CCCC=C1C(N)=S | 117 ± 3 | -52 ± 3 |
| C=C1SC(=N)C2=CCCC=C12 | 210 ± 9 | -154 ± 3 |
| C#CC1=CCCCC12SC2=N | 219 ± 9 | 16 ± 3 |


From CCOC1C=C1C(C)C

| product | barrier (kJ/mol) | reaction energy (kJ/mol) |
|---|---|---|
| CC(C)C1=CC1.CC=O | 186 ± 2 | 39 ± 2 |
| CC(C)C1C=C1.CC=O | 193 ± 2 | 52 ± 2 |
| C=O.CC(C)C1=CC1C | 352 ± 2 | 66 ± 2 |


From CC#CC(C)(N)/C(O)=C/O

| product | barrier (kJ/mol) | reaction energy (kJ/mol) |
|---|---|---|
| C/C=C1/[C@](O)(C=O)[C@]1(C)N | 231 ± 3 | 5 ± 3 |
| C=C=C=C(C)/C(O)=C/O.N | 257 ± 3 | 85 ± 3 |
| CC#C[C@@](C)(N)[C@@H](O)C=O | 273 ± 3 | -19 ± 3 |
| C/C=C1/NC1(C)/C(O)=C/O | 372 ± 3 | 27 ± 3 |


From CCN1CONC=N1

| product | barrier (kJ/mol) | reaction energy (kJ/mol) |
|---|---|---|
| C=O.CC/N=N/C=N | 67 ± 2 | -33 ± 2 |


From C=C=CCCN.FC1=CCCC1

| product | barrier (kJ/mol) | reaction energy (kJ/mol) |
|---|---|---|
| C=C(/C=C/CN)[C@@H]1CCC[C@H]1F | 146 ± 4 | -163 ± 4 |
| C=C(/C=C/CN)C1(F)CCCC1 | 154 ± 4 | -164 ± 4 |


From C=C(NN)SC.O=C1PCC1=S

| product | barrier (kJ/mol) | reaction energy (kJ/mol) |
|---|---|---|
| CS/C(CC1(O)PCC1=S)=N/N | 56 ± 4 | -139 ± 4 |
| C=C(NNC(=O)PCC=S)SC | 189 ± 4 | -134 ± 4 |
| C=C(NNC(=S)C(=O)PC)SC | 256 ± 4 | -165 ± 4 |


From O=C(/C=C/S)CCP

| product | barrier (kJ/mol) | reaction energy (kJ/mol) |
|---|---|---|
| SC/C=C1/CCPO1 | 233 ± 9 | -61 ± 2 |
| O=C(CC=S)CCP | 239 ± 2 | 15 ± 2 |
| O/C(=C\C=S)CCP | 274 ± 3 | -12 ± 2 |
| S/C=C/C1CCPO1 | 284 ± 2 | -45 ± 2 |
| O=C1CCPC1CS | 307 ± 3 | -79 ± 2 |
| C=CC(=O)/C=C/S.P | 315 ± 3 | 106 ± 2 |


From O[C@@]12CO[C@@H](F)[C@@H]1O2

| product | barrier (kJ/mol) | reaction energy (kJ/mol) |
|---|---|---|
| O=C1CO[C@@H](F)[C@@H]1O | 163 ± 2 | -67 ± 2 |
| O=C[C@]1(O)CO[C@H]1F | 244 ± 3 | 9 ± 2 |
| OC1=CO[C@@H](F)[C@@H]1O | 256 ± 2 | -22 ± 2 |
| O[C@]1(F)CO[C@@H]2O[C@@H]21 | 283 ± 3 | 2 ± 2 |
| F.OC12COC=C1O2 | 310 ± 2 | 306 ± 2 |
| CO[C@@H](F)[C@@H]1OC1=O | 382 ± 3 | 37 ± 2 |


From CC(O)/C(Cl)=N/CCl

| product | barrier (kJ/mol) | reaction energy (kJ/mol) |
|---|---|---|
| C[C@@H]1O[C@]1(Cl)NCCl | 215 ± 2 | 74 ± 2 |
| C=NC(Cl)(Cl)C(C)O | 219 ± 2 | 32 ± 2 |
| CC(=O)/C=N\CCl.Cl | 281 ± 2 | 64 ± 2 |
| C=C/C(Cl)=N/CCl.O | 305 ± 2 | 59 ± 2 |


From CN(C)[SiH](C)C(=O)C(=O)S

| product | barrier (kJ/mol) | reaction energy (kJ/mol) |
|---|---|---|
| CN(C)[Si@@H](C)[C@@]1(O)SC1=O | 109 ± 3 | 42 ± 3 |
| CN(C)[Si@@H](C)[C@]1(O)OC1=S | 113 ± 3 | 105 ± 3 |
| CN(C)[SiH](C)C(=O)C(O)=S | 151 ± 3 | 4 ± 3 |
| CN(C)/[Si](C)=C(/O)C(=O)S | 292 ± 3 | 71 ± 3 |
| CN(C)[SiH](C)C=O.O=C=S | 343 ± 9 | 2 ± 3 |


From CC/C(=N\SC(C)=S)NC=O

| product | barrier (kJ/mol) | reaction energy (kJ/mol) |
|---|---|---|
| CC/C(=N\C=O)NSC(C)=S | 180 ± 3 | 24 ± 3 |
| CCC(/N=C/O)=N\SC(C)=S | 190 ± 3 | 43 ± 3 |
| CC/C=N\SC(C)=S.N=C=O | 392 ± 3 | 65 ± 3 |
| CC.CC(=S)SN=C=NC=O | 421 ± 3 | 149 ± 3 |


From O=NC(S)CO

| product | barrier (kJ/mol) | reaction energy (kJ/mol) |
|---|---|---|
| O=[NH+]C([S-])CO | 109 ± 2 | 48 ± 2 |
| C=O.O/N=C/S | 144 ± 2 | 23 ± 2 |
| O=CC(S)NO | 177 ± 2 | -47 ± 2 |
| OCC1SN1O | 184 ± 9 | 19 ± 2 |
| OC/C(S)=N\O | 267 ± 2 | -68 ± 2 |
| ON1OCC1S | 281 ± 2 | 124 ± 2 |